Isomers, calculated energies in kcal/mol (gas phase, electronic energies; best shapes found; ±0.6 kcal/mol)

C/C=C\CNC=O  0.0
CC1=CCNCO1  7.0
C=NCCC(C)=O  8.6
C=CC(C)OC=N  14.1
C=C=CCNCO  38.8

CNC(F)/C(C)=C/C=O  0.0
C=C(CC=O)C(F)NC  2.7
C=C(/C=C\O)C(F)NC  5.6
C=C(/C=C/O)C(F)NC  8.8
CN[C@H](F)C1=C[C@H](O)C1  19.7

C=C1[SiH2]OC(C)CP1C  0.0
C=C1[SiH2]OC(CC)P1C  4.8
C=C([SiH2]O)P(C)/C=C/C  8.9
C=C/C=P(/C)=C(\C)[SiH2]O  33.8
C/C=C/P(C)C1(C)O[SiH2]1  38.6

C/C(O)=C1/C(=N)OCC1F  0.0
CC(=O)[C@H](C#N)[C@H](F)CO  12.2
C/C(O)=C(/C#N)C(F)CO  13.1
CC(=O)C(=C=N)C(F)CO  28.9
C[C@]1(O)OC[C@H](F)C1=C=N  29.8
CC(=O)[C@]1([C@@H](F)CO)C=N1  48.1

C[C@H]1C=NC[C@@]1(C)F  0.0
C[C@H]1[C@@H]2C[C@@]1(F)CN2  22.9
C=C(F)CN/C=C\C  26.1

CCC(=C=NC)SC  0.0
CCC#CN(C)SC  23.4
C=[N+](/[C-]=C/CC)SC  54.5

CO[C@H]1[C]N(S)C(C)(C)[C@H]1N  0.0
COC=C=[N+]([S-])C(C)(C)CN  7.4
COC#CN(S)C(C)(C)CN  17.2

N=CC1=C(S)C1F  0.0
F/C(C=S)=C1/CN1  1.2
F[C@H]1C(=S)[C@]12CN2  22.8
F/C=C(\[S-])C1=[NH+]C1  28.1

NC(O)(O)OC1C=N1  0.0
NC(=O)OC1CN1O  3.8
N[C@]1(O)O[C@H]2CN2O1  19.5
N=C(O)OC1CN1O  22.8
NC1(O)O[C]CNO1  52.7

CC(C)/C(Cl)=C/C=O  0.0
CC(C)/C(Cl)=C\C=O  1.0
C[C@H]1C[C@@]1(Cl)/C=C/O  18.5
CC(C)C(Cl)=C=CO  24.5